Isomers, calculated energies in kcal/mol (gas phase, electronic energies; best shapes found)

isomer,energy
NC(=O)C1CNC1=O,0.0
C=NC(=O)CC(N)=O,8.6 ± 0.6
C=NC(=O)/C=C(/N)O,13.2 ± 0.6
N/C(O)=C/CN=C=O,16.9 ± 0.6
NC(=O)C1CN=C1O,18.7 ± 0.6
N/C(O)=C1\CNC1=O,19.6 ± 0.6
NC(=O)C1CN1C=O,22.8 ± 0.6

isomer,energy
O=C1N[C@H](C(F)(F)F)C[C@@H]1Cl,0.0
O=C1NC(F)(F)[C@H](F)[C@@H]1CCl,4.3 ± 0.8
O=C1N[C@H](C(F)(F)F)[C@@H]1CCl,18.6 ± 0.8
OC1=N[C@H](C(F)(F)F)[C@@H]1CCl,33.6 ± 0.8
OC1=C(CCl)C(C(F)(F)F)N1,44.8 ± 0.8

isomer,energy
C/C(C=S)=C\Cl,0.0
C/C(C=S)=C/Cl,1.5 ± 0.4
C/C=C(\Cl)C=S,1.7 ± 0.4
CC1=CC1(S)Cl,32.4 ± 0.4
CC1=C(Cl)C1S,36.2 ± 0.4
CC1(S)C=C1Cl,39.3 ± 0.4

isomer,energy
O=C(F)C(O)(F)CBr,0.0
O=C(F)C(F)(Br)CO,8.1 ± 0.6
O[C@]1(F)OC[C@@]1(F)Br,24.6 ± 0.6
OC(F)(F)C1(Br)CO1,25.3 ± 0.6

isomer,energy
CC(C)=C1SCCC1=O,0.0
C=C(C)C(=S)C(=O)CC,17.9 ± 0.6
C=C(C)C(=S)/C(O)=C/C,20.7 ± 0.6
C=C1COC(CC)C1=S,22.9 ± 0.6

isomer,energy
N#CCC(Cc1cccs1)N=C=O,0.0
N#CC[C@H]1NC(=O)[C@H]1c1cccs1,7.0 ± 0.9
N#C/C=C/N/C(O)=C/c1cccs1,20.7 ± 0.9
N#CC/C=[NH+]\C([O-])=C\c1cccs1,46.9 ± 0.9

isomer,energy
C#CC[C@H]1NC(=O)[C@H]1C#N,0.0
C=C=CC(=O)C(C#N)C=N,7.9 ± 0.7
C#CCC(N)C(=C=O)C#N,14.6 ± 0.7
C#CC/C=[NH+]/C([O-])=C\C#N,19.3 ± 0.7

isomer,energy
C=C1N=C(SNC)C1C,0.0
CNSC1=C(C)C(C)=N1,27.5 ± 0.6
C=C(CC)/N=[C-]\[S+]=N\C,33.5 ± 0.6

isomer,energy
NCC#C/N=C/F,0.0
FC/N=C/C1=NC1,2.9 ± 0.5
FC/N=C1/C2CN12,18.1 ± 0.5
FCN=C=C1CN1,21.0 ± 0.5
C=C([NH-])C#[N+]CF,34.2 ± 0.5

isomer,energy
CC(N=C=O)c1ccccc1,0.0
O=C1CC(c2ccccc2)N1,7.4 ± 0.8
CC(=O)/N=C\c1ccccc1,9.9 ± 0.8
OC1=NC(c2ccccc2)C1,23.3 ± 0.8
C=C([O-])/[NH+]=C/c1ccccc1,37.3 ± 0.8
C=C1NC=C2C=CC=CC2O1,44.4 ± 0.8